Calculated reactions, lowest barriers found (electronic energies, gas phase; products apart; closed-shell steps only)

{"reactant": "CCC(=S)C(=C=O)C(C)=O", "reactions_ev": [{"product": "CC(=O)/C(C=O)=C1\\SC1C", "reaction_energy": 0.4, "barrier": 1.89, "error": 0.03}, {"product": "C=C=O.CCC(S)=C=C=O", "reaction_energy": 2.14, "barrier": 2.3, "error": 0.03, "type": "loss of ketene"}, {"product": "C/C=C(\\S)C(=C=O)C(C)=O", "reaction_energy": 0.32, "barrier": 2.77, "error": 0.03, "type": "[1,3] hydrogen shift"}, {"product": "C=C.CC(=O)C(=C=S)C=O", "reaction_energy": 1.5, "barrier": 2.93, "error": 0.03, "type": "loss of ethylene"}, {"product": "CC(=O)C1C(=O)CCC1=S", "reaction_energy": -0.44, "barrier": 3.05, "error": 0.03}, {"product": "CC(=O)C1=C(S)C(C)C1=O", "reaction_energy": 0.06, "barrier": 3.12, "error": 0.03}, {"product": "C=C=O.CCC(=S)C#CO", "reaction_energy": 2.89, "barrier": 3.31, "error": 0.03, "type": "loss of ketene"}, {"product": "CC1(O)CCC(=S)C1=C=O", "reaction_energy": -0.07, "barrier": 3.7, "error": 0.03}]}

* * *

{"reactant": "C=CC1=C(CCC)C1Cl", "reactions_ev": [{"product": "CCCC1=CC/1=C\\CCl", "reaction_energy": 0.46, "barrier": 1.44, "error": 0.03, "type": "[1,5] shift of a group"}, {"product": "C=CC1=CC/1=C\\CC.Cl", "reaction_energy": 1.24, "barrier": 1.48, "error": 0.03, "type": "loss of hydrogen chloride"}, {"product": "C=C=C1C=C1CCC.Cl", "reaction_energy": 1.91, "barrier": 2.01, "error": 0.03, "type": "loss of hydrogen chloride"}, {"product": "C/C=C1\\C(=C\\CC)C1Cl", "reaction_energy": 0.16, "barrier": 2.04, "error": 0.03, "type": "[1,5] hydrogen shift"}, {"product": "C/C=C1/[C@@H](Cl)[C@]12C[C@@H]2C", "reaction_energy": 0.36, "barrier": 2.73, "error": 0.09}, {"product": "C=C.C=C[C@@H]1C(=C)[C@@H]1Cl", "reaction_energy": 1.21, "barrier": 2.79, "error": 0.03, "type": "loss of ethylene"}, {"product": "CCC[C@@]12CC=C1[C@@H]2Cl", "reaction_energy": 2.01, "barrier": 3.32, "error": 0.03, "type": "ring closure (ring of 4)"}]}

* * *

{"reactant": "CCOC[C@@H](C)[C@H](C)N", "reactions_ev": [{"product": "C.CCOCC(C)C=N", "reaction_energy": 0.65, "barrier": 3.69, "error": 0.09, "type": "loss of methane"}, {"product": "CC(C)C(C)N.CC=O", "reaction_energy": 0.13, "barrier": 3.81, "error": 0.03, "type": "loss of acetaldehyde"}, {"product": "CC=N.CCCOCC", "reaction_energy": 0.77, "barrier": 4.47, "error": 0.03}, {"product": "C=CN.CCCOCC", "reaction_energy": 0.9, "barrier": 4.68, "error": 0.03}, {"product": "CCOCC(N)C(C)C", "reaction_energy": 0.02, "barrier": 5.16, "error": 0.03}]}